Easiest reactions found, calculated (gas phase, no zero-point energy; products apart; closed-shell steps only; from a machine-learned potential)

product, reaction energy, barrier (kcal/mol)

CC(=O)OCC(=N)CN
C=C1OCC(N)(CN)O1	13.6 ± 0.6	62.3 ± 0.6
CC1(O)N/C(=C/N)CO1	10.5 ± 0.6	64.3 ± 0.6
CC1(O)N=C(CN)CO1	3.3 ± 0.6	68.8 ± 0.6
CC1(O)NC(CN)=CO1	9.5 ± 0.6	72.3 ± 0.6
C=C=O.N=C(CN)CO	36.7 ± 0.6	76.1 ± 0.6
NCC1(N)COC(=O)C1	-9.2 ± 0.6	90.0 ± 0.6
CC(=N)O
CC(N)=O	-10.6 ± 0.3	34.5 ± 0.3
C=C(N)O	13.1 ± 0.3	73.1 ± 0.3
C=C=N.O	36.3 ± 0.3	85.4 ± 0.3
C.N=C=O	2.9 ± 0.3	85.5 ± 0.3
C/N=C/O	11.8 ± 0.3	103.0 ± 2.0
C.N#CO	27.5 ± 0.3	108.2 ± 0.3
C/C=N\O	41.2 ± 0.3	130.3 ± 0.3
CC(=O)CC(=N)CC(C)C
C=C(C)O.CC(C)CC#N	15.3 ± 0.7	38.5 ± 0.7
C=C(N)CC(C)=O.C=CC	26.7 ± 0.7	58.3 ± 0.7
C=C(N)CC(C)C.C=C=O	31.1 ± 0.7	70.5 ± 0.7
CC(C)CC1=NC(C)(O)C1	15.4 ± 0.7	76.3 ± 0.7
CC(=O)/C=C(/N)CC(C)C	-2.6 ± 0.7	84.1 ± 0.7
CC(=O)CC#N.CC(C)C	8.4 ± 0.7	101.9 ± 0.7